Lowest calculated barriers found (electronic energies, gas phase; products apart; closed-shell steps only)

{"reactant": "CC(C)/C=C1/CCN=C1F", "reactions_kcal_mol": [{"product": "CC(C)CC1=C(F)N=CC1", "barrier": 77.0, "reaction_energy": 2.1, "error": 0.8, "type": "[1,5] hydrogen shift"}, {"product": "C=N/C(F)=C1\\CC1C(C)C", "barrier": 81.7, "reaction_energy": 40.7, "error": 0.7, "type": "[1,5] shift of a group"}, {"product": "CC(C)[C@@H]1[C@H]2CC=N[C@]21F", "barrier": 92.9, "reaction_energy": 13.4, "error": 0.8}, {"product": "C/C=N\\C(F)=C=CC(C)C", "barrier": 106.1, "reaction_energy": 39.4, "error": 0.7}, {"product": "CC1(C)C=C2CCN=C21.F", "barrier": 109.2, "reaction_energy": 40.1, "error": 0.7, "type": "loss of hydrogen fluoride"}]}

{"reactant": "CN[C@@](C)(N)[C@@](C)(Br)CN", "reactions_kcal_mol": [{"product": "CC(=N)C(C)(Br)CN.CN", "barrier": 54.0, "reaction_energy": 12.2, "error": 0.7, "type": "loss of methylamine"}, {"product": "C/N=C(/C)C(C)(Br)CN.N", "barrier": 63.6, "reaction_energy": 16.7, "error": 0.7, "type": "loss of ammonia"}, {"product": "C=C(N)C(C)(Br)CN.CN", "barrier": 71.9, "reaction_energy": 17.1, "error": 0.7, "type": "loss of methylamine"}, {"product": "C=C(NC)C(C)(Br)CN.N", "barrier": 77.0, "reaction_energy": 11.1, "error": 0.7, "type": "loss of ammonia"}]}

{"reactant": "C=CC1NOCCO1", "reactions_kcal_mol": [{"product": "C/C=C\\NOCC=O", "barrier": 58.9, "reaction_energy": 2.7, "error": 0.6}, {"product": "C=C/C=N\\OCCO", "barrier": 59.2, "reaction_energy": -4.3, "error": 0.6}, {"product": "C=CC1OCC[NH+]1[O-]", "barrier": 62.4, "reaction_energy": 14.8, "error": 2.1, "type": "[1,2] shift of a group"}, {"product": "C=C=CNOCCO", "barrier": 67.6, "reaction_energy": 24.1, "error": 0.6}, {"product": "C=COC(C=C)NO", "barrier": 83.8, "reaction_energy": 8.5, "error": 0.6}]}